[R]C=C with hydrogen chloride (addition): calculated barriers for 8 substituents R (gas phase, no zero-point energy; relative to separate molecules; lowest routes found)

R = hydroxy: C=CO.Cl → CC(O)Cl

| R | barrier (kcal/mol) | reaction energy (kcal/mol) |
|---|---|---|
| dimethylamino | 3.3 ± 0.4 | -21.2 ± 0.4 |
| phenoxy | 21.0 ± 0.7 | -22.0 ± 0.7 |
| hydroxy | 25.3 ± 0.3 | -20.7 ± 0.3 |
| 2-thienyl | 31.0 ± 0.6 | -16.6 ± 0.6 |
| 4-methylphenyl | 32.0 ± 0.8 | -18.0 ± 0.7 |
| 2-oxopropyl | 33.1 ± 0.5 | -21.8 ± 0.5 |
| ethynyl | 41.3 ± 0.4 | -15.8 ± 0.3 |
| acetyl | 42.4 ± 0.4 | -17.9 ± 0.4 |